Calculated reactions and barriers (gas phase, no zero-point energy; reactants and products apart; ±0.8 kcal/mol)

C/C(F)=C\[BH2:1].O=C1C=C[N:2]=[N:3]1>>C/C(F)=C\[B:1]1[N:2]2C=CC(=O)[N:3]12.[H:4][H:5]
broken B1–H4, B1–H5; formed B1–N2, B1–N3, H4–H5
barrier 5 kcal/mol; ΔE -28 kcal/mol

B/[CH:1]=C(/F)[CH3:2].O=C1N=N[CH:4]=[CH:3]1>>B[C@@H:1](C(F)=[CH2:2])[C@H:4]1N=NC(=O)[CH2:3]1
broken C2–H5; formed C1–C4, H5–C3
barrier 26 kcal/mol; ΔE -21 kcal/mol

C=NC#CCC(C)[C:1](C)([CH3:2])[Cl:3]>>C=NC#CCC(C)[C:1](C)=[CH2:2].[ClH:3]
broken C1–Cl3, C2–H4; formed Cl3–H4
barrier 49 kcal/mol; ΔE 21 kcal/mol

C=[N:1]C#C[CH2:2]C(C)C(C)(C)Cl>>C=[NH+:1][C-]=C=[CH:2]C(C)C(C)(C)Cl
broken C2–H3; formed N1–H3
barrier 82 kcal/mol; ΔE 37 kcal/mol

C=NC#C[CH2:1][CH:2](C(C)(C)Cl)[CH3:3]>>C=NC#C/[CH:1]=[CH:2]/C(C)(C)Cl.[CH4:3]
broken C1–H4, C2–C3; formed C3–H4
barrier 109 kcal/mol; ΔE 18 kcal/mol

N/[CH:1]=C(\Br)[S:2][CH:3]1CC[CH2:4]1>>C1C[CH:4]=[CH:3]1.N[CH2:1]C(Br)=[S:2]
broken S2–C3, C4–H5; formed C1–H5
barrier 53 kcal/mol; ΔE 33 kcal/mol

O[C@@H:1]1[O:2][N:3]=[C:4]2N[C@:5]2(P)[O:6]1>>O[CH:1]=[O:2].P[C:5](N[C:4]#[N:3])=[O:6]
broken C1–O6, O2–N3, C4–C5
barrier 17 kcal/mol; ΔE -89 kcal/mol

P[C@]12NC1=N[O:3][C@@H:2]([OH:1])O2>>PC1(O[CH:2]=[O:1])N/C1=N/[OH:3]
broken O1–H4, C2–O3; formed O3–H4
barrier 41 kcal/mol; ΔE -22 kcal/mol